Lowest calculated barriers found (gas phase, no zero-point energy; relative to separate molecules; ±3 kJ/mol)

From FC1CC1=S.OC/N=C\Br
* F[C@H]1C[C@]1(S)OC/N=C\Br, ΔE -111 kJ/mol, barrier 100 kJ/mol  (addition)
* OCNC(Br)SC1=C(F)C1, ΔE -17 kJ/mol, barrier 152 kJ/mol  (addition)
* OCN(CBr)SC1=C(F)C1, ΔE 22 kJ/mol, barrier 202 kJ/mol  (addition)